Calculated reactions (gas phase, electronic energies; relative to separate molecules; ±0.5 kcal/mol)

Start: COCS.O=CO

| product | barrier (kcal/mol) | kind |
|---|---|---|
| COCSC(O)O | 37.8 | addition |
| COCSC=O.O | 46.2 |  |
| CO.O=COCS | 54.1 |  |
| COC(O)OCS | 72.5 |  |
| O.O=CCOCS | 81.4 |  |

* * *

Start: C1=C(C2=CN2)C1.NSCSC=O

| product | barrier (kcal/mol) | kind |
|---|---|---|
| NSCS[C@@H](O)[C@]1(C2=CC2)C=N1 | 16.7 | addition |